Isomers, calculated energies in eV (electronic energies, gas phase; best shapes found; ±0.03 eV)

isomer,energy
C=NC(CN)/C(=C/C=O)CN,0.00
CN1NC/C(=C\C=O)C1CN,0.30
CN1NC=C(/C=C\O)C1CN,0.43
C[NH+]1NC=C(/C=C/[O-])C1CN,1.94

isomer,energy
CC[C@@H](Cl)[C@@](C)(Br)C(C)=O,0.00
CC/C(Cl)=C(/C)C(C)(O)Br,0.60
CCC(O)(Cl)/C(C)=C(/C)Br,0.75